Calculated relative energies of isomers, kcal/mol (gas phase, no zero-point energy; best shapes found; ±0.6 kcal/mol)

isomer,energy
C/C=C1/OC(=O)CC1=O,0.0
CC#CC(=O)CC(=O)O,21.1
CC#C/C(O)=C\C(=O)O,25.7
CC#CC(=O)C=C(O)O,25.8
C=C=C=C(O)CC(=O)O,39.4

---

isomer,energy
O=C(O)/C=C(\O)C(F)F,0.0
O=C(O)CC(=O)C(F)F,4.0
O=C(C=C(O)O)C(F)F,7.9
O=C(O)CC(O)=C(F)F,16.6
OC1(O)CC(=C(F)F)O1,44.9

---

isomer,energy
CNC1(C)CCC=C1[SiH3],0.0
CN[C@@]12CCC[C@]1([SiH3])C2,7.4
CC/C=C([SiH3])\C(C)=N\C,10.6
C/N=C(\C)CC/C=C/[SiH3],11.9
CN1[C@]2(C)CCC[C@]12[SiH3],11.9

---

isomer,energy
C/C=N/NC#CN,0.0
CC/N=N/[C]C=N,1.7
CCNN=C=C=N,3.4
CC/N=N/C#CN,4.9
NC=C=NN1CC1,13.6